Easiest reactions found, calculated (gas phase, no zero-point energy; products apart; closed-shell steps only)

# CCC(N)C1(N)CC1

| product | reaction energy (kcal/mol) | barrier (kcal/mol) | kind |
|---|---|---|---|
| CCC(=N)C(N)CC | -14.6 ± 0.6 | 57.1 ± 0.6 |  |
| C=C[C@@H](N)[C@@H](N)CC | -3.3 ± 0.6 | 67.9 ± 0.6 |  |
| CC/C(N)=C(/N)CC | -13.8 ± 0.6 | 68.8 ± 2.1 |  |
| C/C=C/C1(N)CC1.N | 14.3 ± 0.6 | 73.1 ± 0.6 | loss of ammonia |
| CC[C@@H](N)[C@@]1([NH3+])[CH-]C1 | 66.8 ± 0.6 | 73.8 ± 0.6 | [1,3] hydrogen shift |
| CCC=N.[NH3+][C-]1CC1 | 84.0 ± 0.6 | 74.9 ± 0.6 |  |